Addition, calculated reaction energy and barrier (gas phase, no zero-point energy; relative to separate molecules; ±0.8 kcal/mol)

reaction energy, barrier in kcal/mol
C=CN(C)PF.NC=C1CC1 | CC(N(C)PF)C1(C=N)CC1 | -35.4 | 34.2
C#CN(N)CC.C=C(Cl)C(O)Br | C=C(C/C(Cl)=C(\O)Br)N(N)CC | -43.5 | 37.0
C/N=C/OP.Cc1ososc1C | C/N=C/OP[C@]1(C)SOSO[C@H]1C | -24.7 | 42.3
CCC1=CC1=O.FCC1(P)CS1 | CC[C@]1(P[C@@]2(CF)CS2)CC1=O | -29.2 | 39.2
C=C=C=NSS.CS/C(C)=N/O | CS/C(C)=N/OCC=C=NSS | -29.5 | 43.1
CC(=S)CCl.CPOCF | CC(CCl)SP(C)OCF | -40.1 | 37.0
CC(=O)[NH+]=[SiH-].O=C=O | CC(=O)/[NH+]=[Si-]/OC=O | -29.4 | 10.8
C=C(Br)SC.O=C1OSC2=C1N2 | CS[C@](C)(Br)[C@@]12N=C1C(=O)OS2 | -59.6 | 10.4
BC(=C)C#CO.C=CSC#CC | BC(=C)C(=C=O)/C(C)=C/SC=C | -68.2 | 18.5
CN1NC1O.OC#COC=S | CN1N[C@H]1O[C@@H](O)[C]OC=S | +3.9 | 54.6
C=CC(N)(Cl)Cl.O=C(O)CCF | NC(Cl)(Cl)CCOC(=O)CCF | -16.8 | 40.1
C=C(F)PC.C=CCC(Cl)Cl | C/P=C(\F)CC(C)CC(Cl)Cl | -26.3 | 29.1
C=NC(O)=S.O=C(F)CO | O=C(F)C(O)C/N=C(/O)S | -22.1 | 37.7
C=CC(N)(Cl)Cl.O=C(O)CCF | NC(Cl)(Cl)CCO/C(O)=C\CF | +10.1 | 49.7
C1=CC2CN2S1.C1=C[C@H]2N[C@H]2C1 | C1=C[C@@H]2N[C@@H]2[C@@H]1[C@@H]1C[C@@H]2CN2S1 | -20.7 | 48.4